Calculated reactions, lowest barriers found (electronic energies, gas phase; reactants and products apart; closed-shell steps only; ±0.7 kcal/mol)

Reactant: C=C1CCC(C)N1C
Product: C=CCC/C(C)=N/C
Reaction energy: +15 kcal/mol
Barrier: 65 kcal/mol

Reactant: C=C1CCC(C)N1C
Product: C=CCCC(=C)NC
Reaction energy: +18 kcal/mol
Barrier: 74 kcal/mol

Reactant: C=C1CCC(C)N1C
Product: CC1=[N+](C)[C-](C)CC1
Reaction energy: +34 kcal/mol
Barrier: 79 kcal/mol

Reactant: C[C@@H]([SiH3])CCS[C@@H](C)Cl
Product: C=CSCCC(C)[SiH3].Cl
Reaction energy: +20 kcal/mol
Barrier: 44 kcal/mol

Reactant: FC(F)(F)On1ccnn1
Product: FC(F)(F)On1nccn1
Reaction energy: -5 kcal/mol
Barrier: 58 kcal/mol

Reactant: FC(F)(F)On1ccnn1
Product: FC(F)(F)OC1C=NN=N1
Reaction energy: -12 kcal/mol
Barrier: 59 kcal/mol

Reactant: FC(F)(F)On1ccnn1
Product: C=C=NOC(F)(F)F.N#N
Reaction energy: -21 kcal/mol
Barrier: 68 kcal/mol

Reactant: FC(F)(F)On1ccnn1
Product: N#CC=[N+]=[N-].OC(F)(F)F
Reaction energy: -22 kcal/mol
Barrier: 106 kcal/mol

Reactant: C[C@@H]1O[C@@H](C)C[C@@](C)(CN)O1
Product: C=CC[C@@](C)(CN)O[C@H](C)O
Reaction energy: +15 kcal/mol
Barrier: 67 kcal/mol

Reactant: C[C@@H]1O[C@@H](C)C[C@@](C)(CN)O1
Product: C=CO[C@](C)(CN)C[C@H](C)O
Reaction energy: +20 kcal/mol
Barrier: 68 kcal/mol

Reactant: C[C@@H]1O[C@@H](C)C[C@@](C)(CN)O1
Product: CCCC(C)(CN)OC(C)=O
Reaction energy: -13 kcal/mol
Barrier: 89 kcal/mol

Reactant: CC(C)CC(=O)N=[N+]=[N-]
Product: CC(C)CN=C=O.N#N
Reaction energy: -53 kcal/mol
Barrier: 28 kcal/mol

Reactant: CC(C)CC(=O)N=[N+]=[N-]
Product: CC(C)C=C=O.[N-]=[N+]=N
Reaction energy: +36 kcal/mol
Barrier: 58 kcal/mol

Reactant: CC(C)CC(=O)N=[N+]=[N-]
Product: CC(C)C/N=N\N=C=O
Reaction energy: +17 kcal/mol
Barrier: 75 kcal/mol

Reactant: CC(C)CC(=O)N=[N+]=[N-]
Product: CC(C)/C=C(\O)N=[N+]=[N-]
Reaction energy: +22 kcal/mol
Barrier: 78 kcal/mol

Reactant: CC(C)CC(=O)N=[N+]=[N-]
Product: C/N=N\N=C=O.C=CC
Reaction energy: +43 kcal/mol
Barrier: 103 kcal/mol

Reactant: CC(N)COO.O=C=C=NO
Product: CC(N)COOC(=O)/C=N/O
Reaction energy: -54 kcal/mol
Barrier: 28 kcal/mol

Reactant: FCn1ccnn1
Product: FCn1nccn1
Reaction energy: -5 kcal/mol
Barrier: 64 kcal/mol

Reactant: FCn1ccnn1
Product: C=C=NCF.N#N
Reaction energy: -13 kcal/mol
Barrier: 69 kcal/mol

Reactant: FCn1ccnn1
Product: FCC1C=NN=N1
Reaction energy: +23 kcal/mol
Barrier: 69 kcal/mol

Reactant: FCn1ccnn1
Product: F[C@@H]1N=NN2C[C@H]12
Reaction energy: +40 kcal/mol
Barrier: 111 kcal/mol

Reactant: CS/C(F)=C(\C)C(C)CN
Product: C/C=C(/C)C(F)SC.C=N
Reaction energy: +23 kcal/mol
Barrier: 54 kcal/mol

Reactant: CS/C(F)=C(\C)C(C)CN
Product: C/C=C(\C)C(F)SC.C=N
Reaction energy: +22 kcal/mol
Barrier: 54 kcal/mol

Reactant: CS/C(F)=C(\C)C(C)CN
Product: C=C(C)/C(C)=C(\F)SC.N
Reaction energy: +13 kcal/mol
Barrier: 72 kcal/mol

Reactant: CS/C(F)=C(\C)C(C)CN
Product: C=N.CC/C(C)=C(\F)SC
Reaction energy: +24 kcal/mol
Barrier: 103 kcal/mol